C=CC(C)=O with 6 partners: lowest calculated barriers found (gas phase, electronic energies; relative to separate molecules)

- furan → CC(=O)[C@@H]1C[C@@H]2C=C[C@H]1O2 (barrier 17.3 ± 0.4 kcal/mol, reaction energy -11.8 ± 0.4 kcal/mol)
- aniline → CC(=O)[C@@H]1C[C@@H]2C=C[C@H]1C(N)=C2 (barrier 31.5 ± 0.8 kcal/mol, reaction energy 1.7 ± 0.8 kcal/mol)
- vinyl alcohol → C=CC(C)(O)CC=O (barrier 16.9 ± 0.3 kcal/mol, reaction energy -18.7 ± 0.3 kcal/mol)
- phenol → CC(=O)[C@@H]1C[C@H]2C=C[C@]1(O)C=C2 (barrier 28.9 ± 0.5 kcal/mol, reaction energy 2.1 ± 0.5 kcal/mol)
- N,N-dimethylvinylamine → C/C([O-])=C/CCC=[N+](C)C (barrier 17.9 ± 0.7 kcal/mol, reaction energy 16.1 ± 0.7 kcal/mol)
- silane → C/C=C(/C)O[SiH3] (barrier 26.8 ± 0.4 kcal/mol, reaction energy -41.2 ± 0.4 kcal/mol)